Computed reactions, easiest found (gas phase, no zero-point energy; reactants and products apart; closed-shell steps only; machine-learned potential)

reactant: CCC1C/C1=C(/F)C#N
product: CC/C=C1/CN=C=C1F
barrier: 65.7 ± 2.1 kcal/mol
reaction energy: 44.7 ± 2.1 kcal/mol

reactant: COC1C=CC(=O)S1
product: COC(=S)CC=C=O
barrier: 48.3 ± 0.6 kcal/mol
reaction energy: 15.3 ± 0.6 kcal/mol

reactant: COC1C=CC(=O)S1
product: COC(C=S)C=C=O
barrier: 50.6 ± 0.6 kcal/mol
reaction energy: 34.2 ± 0.6 kcal/mol

reactant: COC1C=CC(=O)S1
product: C=O.O=C1CC=CS1
barrier: 52.4 ± 0.6 kcal/mol
reaction energy: 12.2 ± 0.6 kcal/mol

reactant: COC1C=CC(=O)S1
product: COC1C=CSC1=O
barrier: 63.9 ± 2.1 kcal/mol
reaction energy: 6.4 ± 0.6 kcal/mol

reactant: COC1C=CC(=O)S1
product: CO/C(S)=C/C=C=O
barrier: 66.4 ± 0.6 kcal/mol
reaction energy: 28.4 ± 0.6 kcal/mol

reactant: COC1C=CC(=O)S1
product: COC1C=C=C(O)S1
barrier: 76.3 ± 0.6 kcal/mol
reaction energy: 61.8 ± 0.6 kcal/mol

reactant: OC(O)C1=NOCC1
product: O=CO.[C]1CCON1
barrier: 43.7 ± 0.6 kcal/mol
reaction energy: 37.0 ± 0.6 kcal/mol

reactant: OC(O)C1=NOCC1
product: O.O=CC1=NOCC1
barrier: 45.2 ± 0.6 kcal/mol
reaction energy: 7.8 ± 0.6 kcal/mol

reactant: OC(O)C1=NOCC1
product: OC(O)C1=CC[OH+][N-]1
barrier: 74.3 ± 0.6 kcal/mol
reaction energy: 60.1 ± 0.6 kcal/mol

reactant: OC(O)C1=NOCC1
product: C1=NOCC1.O=CO
barrier: 75.6 ± 0.6 kcal/mol
reaction energy: 2.8 ± 0.6 kcal/mol

reactant: OC(O)C1=NOCC1
product: C/C=C(\N=O)C(O)O
barrier: 78.7 ± 0.6 kcal/mol
reaction energy: 23.7 ± 0.6 kcal/mol

reactant: OC(O)C1=NOCC1
product: OC(O)=C1CCON1
barrier: 83.8 ± 0.6 kcal/mol
reaction energy: 12.4 ± 0.6 kcal/mol

reactant: OC(O)C1=NOCC1
product: C=CC(N=O)C(O)O
barrier: 84.5 ± 0.6 kcal/mol
reaction energy: 29.1 ± 0.6 kcal/mol

reactant: OC(O)C1=NOCC1
product: OC(O)[C@]12C[C@H]1ON2
barrier: 99.0 ± 0.6 kcal/mol
reaction energy: 47.7 ± 0.6 kcal/mol

reactant: CC#C/N=C1/CCC1C[SiH2]C
product: CC1=C=N[C@H]2CC[C@@H]2C[Si@@H]1C
barrier: 44.6 ± 0.8 kcal/mol
reaction energy: -24.8 ± 0.8 kcal/mol

reactant: CC#C/N=C1/CCC1C[SiH2]C
product: CC=C=NC1=C(C[SiH2]C)CC1
barrier: 49.4 ± 0.8 kcal/mol
reaction energy: -7.5 ± 0.8 kcal/mol

reactant: CC#C/N=C1/CCC1C[SiH2]C
product: CC1=CN=C2CC[C@H]2C[Si@H]1C
barrier: 54.2 ± 0.8 kcal/mol
reaction energy: -40.0 ± 0.8 kcal/mol

reactant: CC#C/N=C1/CCC1C[SiH2]C
product: CC=C=N[C@]12CC[C@H]1[C@H]2[SiH2]C
barrier: 61.7 ± 2.1 kcal/mol
reaction energy: 4.5 ± 0.8 kcal/mol

reactant: CC#C/N=C1/CCC1C[SiH2]C
product: CC#CN1[C@H]2CC[C@]21C[SiH2]C
barrier: 63.7 ± 2.2 kcal/mol
reaction energy: 19.4 ± 0.8 kcal/mol

reactant: CC#C/N=C1/CCC1C[SiH2]C
product: C[SiH2]CC(C)=C=NC1=CCC1
barrier: 74.2 ± 2.2 kcal/mol
reaction energy: -2.3 ± 0.8 kcal/mol

reactant: CC#C/N=C1/CCC1C[SiH2]C
product: CC=C=N[C@]12C[C@H]1[C@H]2C[SiH2]C
barrier: 84.5 ± 0.8 kcal/mol
reaction energy: 18.4 ± 0.8 kcal/mol

reactant: C[C@]1(N)C[C@H]1Br.O=CN=C=C=S
product: C[C@]1([NH2+]C([S-])=C=NC=O)C[C@H]1Br
barrier: -2.7 ± 2.2 kcal/mol
reaction energy: -13.3 ± 2.2 kcal/mol

reactant: C[C@]1(N)C[C@H]1Br.O=CN=C=C=S
product: C[C@]1(NC(=C=S)/N=C\O)C[C@H]1Br
barrier: -0.5 ± 2.2 kcal/mol
reaction energy: -36.6 ± 2.2 kcal/mol

reactant: C[C@]1(N)C[C@H]1Br.O=CN=C=C=S
product: C[C@@]1(N)[C@H](Br)[C@H]1C(=C=S)/N=C\O
barrier: 29.5 ± 2.2 kcal/mol
reaction energy: -41.9 ± 2.2 kcal/mol

reactant: C[C@]1(N)C[C@H]1Br.O=CN=C=C=S
product: N[C@@]1(CC(=C=S)/N=C\O)C[C@H]1Br
barrier: 36.9 ± 2.2 kcal/mol
reaction energy: -44.4 ± 2.2 kcal/mol

reactant: CB1C(F)=C1F.N#CC(O)CF
product: CB(OC(C#N)CF)/C(F)=C/F
barrier: 24.2 ± 0.9 kcal/mol
reaction energy: -64.7 ± 0.8 kcal/mol

reactant: CB1C(F)=C1F.N#CC(O)CF
product: CB(/C(F)=C/F)[C@H](F)[C@@H](O)C#N
barrier: 59.7 ± 0.9 kcal/mol
reaction energy: -34.8 ± 0.8 kcal/mol

reactant: C=C=NB=O.OC1NOO1
product: C/C(=N/B=O)N1OOC1O
barrier: 49.5 ± 0.8 kcal/mol
reaction energy: -38.2 ± 0.7 kcal/mol

reactant: CCC1(OC)C=C(C)C1
product: C=C(C)/C=C(\CC)OC
barrier: 33.5 ± 0.4 kcal/mol
reaction energy: -8.9 ± 0.4 kcal/mol

reactant: CCC1(OC)C=C(C)C1
product: C=O.CCC1=CC(C)C1
barrier: 48.6 ± 0.4 kcal/mol
reaction energy: 13.7 ± 0.4 kcal/mol

reactant: CCC1(OC)C=C(C)C1
product: C=C.COC1=CC(C)C1
barrier: 65.0 ± 0.4 kcal/mol
reaction energy: 24.9 ± 0.4 kcal/mol

reactant: CCC1(OC)C=C(C)C1
product: CCC1=CC(C)=C1.CO
barrier: 78.5 ± 0.4 kcal/mol
reaction energy: 51.9 ± 0.4 kcal/mol